Isomers by computed energy, kJ/mol (gas phase, electronic energies; best shapes found; machine-learned potential, ±2 kJ/mol)

isomer,energy
CCC1=C(C)COCC1=O,0
C=C1COCC(O)=C1CC,49
CC/C=C(\C)COC=C=O,166

isomer,energy
CC(=O)/C=C/C(C)(F)Cl,0
CC(O)=C=CC(C)(F)Cl,103
C/C(O)=C1/[C@@H](F)[C@]1(C)Cl,131

isomer,energy
N=C1CCCC(=O)N1,0
NC1=NC(=O)CCC1,26
NC1=CCCC(=O)N1,37
NC1=CCCC(O)=N1,79
NC1=NC(O)=CCC1,79
CC/C=C(/N)N=C=O,102
CCCC(=O)N=C=N,115
N=C(N)CCC=C=O,153

isomer,energy
C=C(F)[C@@H](C)[Si@H](C)S,0
C[C@@H]1[SiH2]CS[C@@]1(C)F,39
C=C(F)C(C)C[SiH2]S,46
C[C@@H]1[C@H](F)C[Si@H]1CS,104
C=C(F)C(C)[SiH2]CS,124